Easiest reactions found, calculated (gas phase, no zero-point energy; products apart; closed-shell steps only)

Start: CC(C)(C)CC(N)=S
- CC(C)(C)CC(=N)S: barrier 38 ± 1 kcal/mol; ΔE +11 ± 1 kcal/mol
- C=C(C)C.C=C(N)S: barrier 59 ± 1 kcal/mol; ΔE +39 ± 1 kcal/mol
- CC(C)(C)/C=C(\N)S: barrier 61 ± 1 kcal/mol; ΔE +18 ± 1 kcal/mol
- CC(C)(C)/C=C(\[NH3+])[S-]: barrier 81 ± 1 kcal/mol; ΔE +42 ± 1 kcal/mol
- C=C(N)SC(C)(C)C: barrier 83 ± 2 kcal/mol; ΔE +17 ± 1 kcal/mol
- CC1(C)CC(N)(S)C1: barrier 83 ± 1 kcal/mol; ΔE +21 ± 1 kcal/mol
- CC(C)(C)C.N=C=S: barrier 92 ± 1 kcal/mol; ΔE +15 ± 1 kcal/mol
- CC1(C)CC(=S)C1.N: barrier 93 ± 1 kcal/mol; ΔE +34 ± 1 kcal/mol
Start: OCCCC(=S)c1ccc(Cl)cc1
- Clc1ccc(C2CCCOS2)cc1: barrier 69 ± 1 kcal/mol; ΔE +2 ± 1 kcal/mol
- S=C1CCCO[C@H]2C=C(Cl)C=C[C@H]12: barrier 71 ± 1 kcal/mol; ΔE +29 ± 1 kcal/mol
- C=O.CCC(=S)c1ccc(Cl)cc1: barrier 95 ± 1 kcal/mol; ΔE +20 ± 1 kcal/mol
- OC[C@H]1CC(=S)C2=CCC(Cl)=C[C@H]21: barrier 103 ± 1 kcal/mol; ΔE +15 ± 1 kcal/mol
Start: CC#CCC(O)=S
- CC#CCC(=O)S: barrier 29 ± 1 kcal/mol; ΔE -3 ± 1 kcal/mol
- C=C=CC.O=C=S: barrier 38 ± 1 kcal/mol; ΔE -8 ± 1 kcal/mol
- C=C=C1CC1(O)S: barrier 56 ± 1 kcal/mol; ΔE +36 ± 1 kcal/mol
- CC#C/C=C(\O)S: barrier 56 ± 1 kcal/mol; ΔE +8 ± 1 kcal/mol
- Cc1ccc(O)s1: barrier 57 ± 1 kcal/mol; ΔE -31 ± 1 kcal/mol
- CC1=C=CC(O)S1: barrier 67 ± 1 kcal/mol; ΔE +39 ± 1 kcal/mol
Start: CC(=S)C(N)=O
- C=C([S-])C(=[NH2+])O: barrier 42 ± 1 kcal/mol; ΔE +26 ± 1 kcal/mol
- CC(=S)C(=N)O: barrier 49 ± 1 kcal/mol; ΔE +13 ± 1 kcal/mol
- C=C(S)C(N)=O: barrier 58 ± 1 kcal/mol; ΔE +4 ± 1 kcal/mol
- C[C-]1[S+]2OC12N: barrier 62 ± 2 kcal/mol; ΔE +44 ± 1 kcal/mol
Start: COC(=O)C(=S)CO
- COC(=O)C1(S)CO1: barrier 53 ± 1 kcal/mol; ΔE +14 ± 1 kcal/mol
- COC1(O)OCC1=S: barrier 55 ± 1 kcal/mol; ΔE +25 ± 1 kcal/mol
- C=O.COC(O)=C=S: barrier 61 ± 1 kcal/mol; ΔE +60 ± 1 kcal/mol
- C=O.O=C=C(S)CO: barrier 61 ± 1 kcal/mol; ΔE +35 ± 1 kcal/mol
- CO/C(O)=C1/COS1: barrier 86 ± 1 kcal/mol; ΔE +49 ± 1 kcal/mol
Start: CS(=O)(=O)CC(=S)CN
- CS(=O)(=O)CC1(S)CN1: barrier 44 ± 1 kcal/mol; ΔE +12 ± 1 kcal/mol
- CS(=O)(=O)C/C([S-])=C\[NH3+]: barrier 55 ± 1 kcal/mol; ΔE +21 ± 1 kcal/mol
- CS1(=O)(O)CC(=S)CN1: barrier 57 ± 1 kcal/mol; ΔE +47 ± 1 kcal/mol
- CS(=O)(=O)/C=C(\S)CN: barrier 62 ± 1 kcal/mol; ΔE +4 ± 1 kcal/mol
- CS(=O)([O-])=CC(=S)C[NH3+]: barrier 62 ± 1 kcal/mol; ΔE +15 ± 1 kcal/mol
- C=S(C)(=O)OC(=S)CN: barrier 66 ± 1 kcal/mol; ΔE +49 ± 1 kcal/mol
- C=S(=O)(O)CC(=S)CN: barrier 70 ± 1 kcal/mol; ΔE +46 ± 1 kcal/mol